Computed reactions and their energies (electronic energies, gas phase; products apart; closed-shell steps only; machine-learned potential, ±0.7 kcal/mol)

C=C(C)SCC

| product | reaction energy (kcal/mol) | kind |
|---|---|---|
| C=C.CC(C)=S | +22 | loss of ethylene |
| C=C=C.CCS | +38 |  |


CCC(=O)OCC(C)ON

| product | reaction energy (kcal/mol) | kind |
|---|---|---|
| CCC(=O)NOC(C)CO | +4 |  |
| C=C(C)ON.CCC(=O)O | +11 |  |
| C/C=C/OC(=O)CC.NO | +18 |  |
| CC(CO)ON.CC=C=O | +40 |  |


O=NC[C@@]1(O)CCO[C@@H]1O

| product | reaction energy (kcal/mol) | kind |
|---|---|---|
| C=NO.O=C1CCOC1O | +3 |  |
| O=CC(O)(CCO)CN=O | +7 |  |
| C=[NH+][O-].O=C1CCOC1O | +14 |  |
| C=NO.OC1=CCOC1O | +12 |  |
| O.O=N/C=C1\CCOC1O | +13 | loss of water |
| O/N=C/[C@@]1(O)CCO[C@@H]1O | -15 | [1,3] hydrogen shift |
| C=CC(O)(CN=O)C(O)O | +11 |  |